Easiest reactions found, calculated (gas phase, electronic energies; relative to separate molecules)

# BrC1CO1.C=[N+](C)[O-]
- CN(CBr)OCC=O: barrier 15.8 ± 0.6 kcal/mol   ΔE -33.2 ± 0.6 kcal/mol
- CN(CBr)OC1CO1: barrier 41.6 ± 0.6 kcal/mol   ΔE -22.8 ± 0.6 kcal/mol
- [CH]N(C)OC(Br)CO: barrier 49.2 ± 0.6 kcal/mol   ΔE -0.8 ± 0.6 kcal/mol


# C=[N+](C)[O-].FC(F)(F)c1ccc(C2CO2)cc1
- C=C(OCN(C)O)c1ccc(C(F)(F)F)cc1: barrier 54.0 ± 2.4 kcal/mol   ΔE -30.6 ± 1.2 kcal/mol


# N#CCC1CO1.O=[O+][O-]
- C1OC1CC1=NOOO1: barrier 18.9 ± 0.7 kcal/mol   ΔE -18.8 ± 0.6 kcal/mol
- N#CCC1(OOO)CO1: barrier 27.4 ± 2.1 kcal/mol   ΔE -49.2 ± 0.6 kcal/mol
- N#CC[C@@H]1O[C@H]1OOO: barrier 28.8 ± 2.1 kcal/mol   ΔE -47.9 ± 0.6 kcal/mol


# COC1CO1.O=[O+][O-]
- COC1(OOO)CO1: barrier 24.5 ± 2.0 kcal/mol   ΔE -49.7 ± 0.3 kcal/mol
- COC1OCOOO1: barrier 42.7 ± 0.3 kcal/mol   ΔE -70.4 ± 0.3 kcal/mol


# O=[O+][O-].c1cc(C2CO2)ccn1
- C1=C[C@@]2([C@H]3CO3)OOO[C@H]2C=N1: barrier 13.8 ± 0.9 kcal/mol   ΔE -20.4 ± 0.9 kcal/mol
- C1=C[C@@]2([C@@H]3CO3)OOO[C@H]2C=N1: barrier 14.2 ± 0.9 kcal/mol   ΔE -20.1 ± 0.9 kcal/mol
- OOOc1cnccc1C1CO1: barrier 36.1 ± 2.2 kcal/mol   ΔE -42.8 ± 0.8 kcal/mol


# ClCC1CO1.O=[O+][O-]
- OOO[C@@H](Cl)[C@@H]1CO1: barrier 26.5 ± 2.1 kcal/mol   ΔE -44.9 ± 0.6 kcal/mol
- OOO[C@@H]1O[C@H]1CCl: barrier 27.9 ± 2.1 kcal/mol   ΔE -48.6 ± 0.6 kcal/mol
- OOOC1(CCl)CO1: barrier 28.4 ± 2.1 kcal/mol   ΔE -49.4 ± 0.6 kcal/mol
- ClCC1OCOOO1: barrier 38.5 ± 2.1 kcal/mol   ΔE -69.1 ± 0.6 kcal/mol


# O=[O+][O-].c1coc(C2CO2)c1
- C1=C[C@@H]2OOO[C@]2([C@@H]2CO2)O1: barrier 4.2 ± 0.8 kcal/mol   ΔE -46.9 ± 0.8 kcal/mol
- C1=C([C@@H]2CO2)O[C@@H]2OOO[C@H]12: barrier 4.9 ± 0.8 kcal/mol   ΔE -43.1 ± 0.6 kcal/mol
- OOOC1C=C/C(=C2/CO2)O1: barrier 23.5 ± 2.1 kcal/mol   ΔE -24.1 ± 0.6 kcal/mol


# BrC1CO1.O=[O+][O-]
- OOOC1(Br)CO1: barrier 26.7 ± 2.1 kcal/mol   ΔE -45.9 ± 0.9 kcal/mol


# O=[O+][O-].c1ccc(OC2CO2)cc1
- C1=C[C@@H]2OOO[C@]2(O[C@H]2CO2)C=C1: barrier 12.5 ± 0.5 kcal/mol   ΔE -27.3 ± 0.6 kcal/mol
- C1=C[C@@H]2OOO[C@]2(O[C@@H]2CO2)C=C1: barrier 13.1 ± 0.6 kcal/mol   ΔE -26.7 ± 0.6 kcal/mol
- OOOC1(Oc2ccccc2)CO1: barrier 28.1 ± 2.1 kcal/mol   ΔE -49.0 ± 0.5 kcal/mol
- OOO[C@@H]1O[C@@H]1Oc1ccccc1: barrier 28.7 ± 2.1 kcal/mol   ΔE -46.3 ± 0.5 kcal/mol


# CC(=O)C1CO1.O=[O+][O-]
- CC1(C2CO2)OOOO1: barrier 20.2 ± 0.5 kcal/mol   ΔE 7.1 ± 0.4 kcal/mol
- CC(=O)C1(OOO)CO1: barrier 25.6 ± 2.1 kcal/mol   ΔE -47.6 ± 0.4 kcal/mol
- O=C(COOO)C1CO1: barrier 27.6 ± 2.0 kcal/mol   ΔE -38.4 ± 0.4 kcal/mol


# C=P.CC(=O)CC1CO1
- CPO/C(C)=C\C1CO1: barrier 22.6 ± 0.6 kcal/mol   ΔE -24.2 ± 0.6 kcal/mol
- C=C(CC1CO1)OPC: barrier 24.7 ± 0.6 kcal/mol   ΔE -22.5 ± 0.6 kcal/mol
- C=PO[C@@H](C)C[C@@H]1CO1: barrier 38.0 ± 2.1 kcal/mol   ΔE -24.9 ± 0.6 kcal/mol
- CC(=O)CC1CCPO1: barrier 38.1 ± 2.1 kcal/mol   ΔE -67.8 ± 0.6 kcal/mol
- C=[PH]1OCC1CC(C)=O: barrier 49.6 ± 0.7 kcal/mol   ΔE -32.3 ± 0.6 kcal/mol
- CP[C@@H](C(C)=O)[C@@H]1CO1: barrier 64.6 ± 0.7 kcal/mol   ΔE -29.2 ± 0.6 kcal/mol


# C=P.FCC1CO1
- FCC1CCPO1: barrier 39.1 ± 2.1 kcal/mol   ΔE -67.7 ± 0.5 kcal/mol
- FCC1COPC1: barrier 39.2 ± 2.1 kcal/mol   ΔE -66.6 ± 0.5 kcal/mol
- C=[PH]1CC(CF)O1: barrier 46.9 ± 0.5 kcal/mol   ΔE -34.2 ± 0.5 kcal/mol
- FPCCC1CO1: barrier 52.8 ± 2.1 kcal/mol   ΔE -49.6 ± 0.5 kcal/mol
- C=[PH]1OCC1CF: barrier 53.0 ± 2.1 kcal/mol   ΔE -31.6 ± 0.5 kcal/mol
- O=C(CF)CCP: barrier 55.7 ± 2.1 kcal/mol   ΔE -51.5 ± 0.5 kcal/mol
- C=POC(C)CF: barrier 61.9 ± 0.5 kcal/mol   ΔE -54.0 ± 0.5 kcal/mol
- CPC1(CF)CO1: barrier 70.0 ± 0.5 kcal/mol   ΔE -29.1 ± 0.5 kcal/mol